Loss of acetylene: 6 computed examples (electronic energies, gas phase; products apart; closed-shell steps only; machine-learned potential, ±2 kJ/mol)

(reaction energy; kJ/mol)
C=C=CC(C)(C=C)C=C | C#C.C=C/C=C(\C)C=C | 72
C#CC(C=C)CCC | C#C.C=C=CCCC | 156
C=CC(CF)/N=C/C=N | C#C.N=CC/N=C/CF | 178
C=CN(C#N)C(C)=O | C#C.CC(=O)N=C=N | 188
C#CC(=O)C1=NCC1 | C#C.O=C=C1CC=N1 | 151
C#CP(C)C(C)CC | C#C.C=PC(C)CC | 149